Lowest calculated barriers found (gas phase, no zero-point energy; products apart; closed-shell steps only; machine-learned potential)

# CC1=C(C)/C(=C/O)C(Br)C1
- Br.CC1=C(C)C(C=O)=CC1: ΔE = 53 ± 3 kJ/mol, barrier 79 ± 3 kJ/mol

# CC(C)(P)C#CN
- CC1(C)PC1[C]N: ΔE = 36 ± 2 kJ/mol, barrier 196 ± 2 kJ/mol
- CC(C)=C=C(N)P: ΔE = -29 ± 2 kJ/mol, barrier 199 ± 2 kJ/mol
- CC(C)(P)C=C=N: ΔE = -50 ± 2 kJ/mol, barrier 308 ± 2 kJ/mol

# C[C@H](Cl)[C@](C)(Br)[SiH2]O
- C/C=C(\C)Br.O[SiH2]Cl: ΔE = -22 ± 2 kJ/mol, barrier 175 ± 2 kJ/mol
- C[C@@H]([C@H](C)Cl)[Si@H](O)Br: ΔE = -149 ± 2 kJ/mol, barrier 194 ± 2 kJ/mol
- Br.C=C([SiH2]O)C(C)Cl: ΔE = 99 ± 2 kJ/mol, barrier 211 ± 2 kJ/mol
- C=CC(C)(Br)[SiH2]O.Cl: ΔE = 84 ± 2 kJ/mol, barrier 225 ± 2 kJ/mol
- C[C@@H]([SiH2]O)[C@](C)(Cl)Br: ΔE = 18 ± 2 kJ/mol, barrier 243 ± 2 kJ/mol
- CC(C)C(Cl)(Br)[SiH2]O: ΔE = 17 ± 2 kJ/mol, barrier 273 ± 2 kJ/mol
- Br.C/C(=[SiH]\O)C(C)Cl: ΔE = 181 ± 2 kJ/mol, barrier 281 ± 9 kJ/mol
- C[C@H](Cl)[C@H](C)Br.O=[SiH2]: ΔE = 187 ± 2 kJ/mol, barrier 323 ± 2 kJ/mol

# C[C@H]1C[C@H]1OCN
- C=N.C[C@H]1C[C@H]1O: ΔE = 81 ± 2 kJ/mol, barrier 240 ± 2 kJ/mol
- CC(C=O)CCN: ΔE = -93 ± 2 kJ/mol, barrier 277 ± 2 kJ/mol
- CC(C)=COCN: ΔE = -51 ± 2 kJ/mol, barrier 288 ± 2 kJ/mol
- C/C=C(/C)OCN: ΔE = -48 ± 2 kJ/mol, barrier 300 ± 2 kJ/mol
- C=CC(C)OCN: ΔE = -25 ± 2 kJ/mol, barrier 314 ± 2 kJ/mol
- C=O.C[C@H]1C[C@H]1N: ΔE = 63 ± 2 kJ/mol, barrier 341 ± 2 kJ/mol

# C=CC(C)(N)N(C)C
- C/C=C(/C)N.C=NC: ΔE = 35 ± 2 kJ/mol, barrier 191 ± 2 kJ/mol
- C=CC(C)=N.CNC: ΔE = 44 ± 2 kJ/mol, barrier 213 ± 2 kJ/mol
- C=[C-]C(C)(N)[NH+](C)C: ΔE = 241 ± 2 kJ/mol, barrier 265 ± 2 kJ/mol
- C=CC(=C)N.CNC: ΔE = 57 ± 2 kJ/mol, barrier 268 ± 2 kJ/mol
- C=C.CC(=N)N(C)C: ΔE = 31 ± 2 kJ/mol, barrier 295 ± 3 kJ/mol
- C=CC(=C)N(C)C.N: ΔE = 45 ± 2 kJ/mol, barrier 302 ± 2 kJ/mol
- C.C=CC(=N)N(C)C: ΔE = 12 ± 2 kJ/mol, barrier 330 ± 2 kJ/mol

# OC1C=CC=C=N1
- N#C/C=C\C=C\O: ΔE = -206 ± 2 kJ/mol, barrier 21 ± 2 kJ/mol
- N#C/C=C\C=C/O: ΔE = -202 ± 2 kJ/mol, barrier 33 ± 2 kJ/mol
- OC1=N[C]C=CC1: ΔE = 2 ± 9 kJ/mol, barrier 187 ± 9 kJ/mol
- Oc1ccccn1: ΔE = -344 ± 2 kJ/mol, barrier 206 ± 2 kJ/mol
- O[C@H]1N=C2C=C[C@@H]21: ΔE = 107 ± 2 kJ/mol, barrier 216 ± 2 kJ/mol

# C=C1CC[C@H](C)[C@@H](Cl)[C@@H]1CC
- C=C1CCC(C)=CC1CC.Cl: ΔE = 71 ± 3 kJ/mol, barrier 241 ± 3 kJ/mol
- C[C@H]1CC[C@]2(C)CC[C@H]2[C@@H]1Cl: ΔE = 47 ± 3 kJ/mol, barrier 306 ± 9 kJ/mol

# CCC(C)=C=C(/C=C/O)OC
- C=O.CCC(C)C#C/C=C/O: ΔE = 59 ± 2 kJ/mol, barrier 223 ± 2 kJ/mol
- C/C=C(\C)C1=C(OC)C1CO: ΔE = 91 ± 2 kJ/mol, barrier 246 ± 3 kJ/mol
- C=O.CCC(C)=C=C=CCO: ΔE = 111 ± 2 kJ/mol, barrier 272 ± 2 kJ/mol
- C=C(/C=C(\C=C\O)OC)CC: ΔE = -50 ± 2 kJ/mol, barrier 283 ± 2 kJ/mol
- CCC#C/C(=C\C(C)O)OC: ΔE = 11 ± 2 kJ/mol, barrier 317 ± 2 kJ/mol